Isomers, calculated energies in kcal/mol (electronic energies, gas phase; best shapes found; machine-learned potential, ±0.4 kcal/mol)

isomer,energy
C=COC(=C=O)C(C)=O,0.0
C=COC(=C)C(=O)C=O,5.4
C=C1OCCOC1=C=O,11.1
C=COC(=C=O)C(=C)O,15.0
C#CC(=C=O)OCCO,37.8